Calculated start, saddle point and product (gas phase, no zero-point energy; from a machine-learned potential, ±0.7 kcal/mol)

CCC(C)/C=C(\Br)CF → C/C=C/C(Br)CF.C=C (loss of ethylene)

Start (Å)
C -2.339 -0.151 0.083
C -1.282 -0.831 0.942
C 0.069 -0.972 0.236
C 1.039 -1.798 1.078
C 0.660 0.376 -0.030
C 0.908 0.950 -1.201
Br 0.532 0.123 -2.866
C 1.513 2.303 -1.410
F 1.748 2.921 -0.198
H -3.287 -0.073 0.612
H -2.026 0.856 -0.197
H -2.509 -0.711 -0.836
H -1.624 -1.829 1.228
H -1.139 -0.273 1.872
H -0.093 -1.481 -0.716
H 0.617 -2.781 1.290
H 1.237 -1.304 2.031
H 1.989 -1.935 0.565
H 0.921 0.973 0.839
H 0.841 2.935 -1.992
H 2.463 2.215 -1.938

Saddle point (Å), 60.1 kcal/mol above the start
C -1.991 0.083 -0.060
C -1.361 -0.936 0.672
C 0.656 -1.140 0.202
C 1.211 -1.877 1.388
C 0.983 0.184 -0.040
C 0.358 0.899 -1.078
Br 0.191 0.030 -2.798
C 0.652 2.359 -1.301
F 0.680 3.008 -0.077
H -2.337 0.961 0.473
H -0.887 0.738 -0.664
H -2.568 -0.187 -0.935
H -1.527 -1.964 0.383
H -1.191 -0.787 1.730
H 0.457 -1.751 -0.671
H 0.542 -2.677 1.701
H 1.357 -1.204 2.232
H 2.173 -2.329 1.146
H 1.348 0.791 0.784
H -0.127 2.815 -1.910
H 1.619 2.500 -1.781

Product (Å), 24.6 kcal/mol from the start
C -3.378 0.041 0.074
C -2.439 -0.740 0.602
C 1.354 -1.151 0.137
C 2.019 -1.842 1.283
C 0.943 0.114 0.176
C 0.279 0.901 -0.907
Br -0.014 -0.100 -2.548
C 1.079 2.127 -1.307
F 1.250 2.926 -0.184
H -3.807 0.863 0.629
H -0.719 1.201 -0.591
H -3.744 -0.119 -0.931
H -2.004 -1.558 0.043
H -2.067 -0.580 1.604
H 1.202 -1.728 -0.768
H 1.464 -2.735 1.572
H 2.095 -1.189 2.151
H 3.023 -2.164 1.009
H 1.093 0.695 1.082
H 0.548 2.711 -2.056
H 2.062 1.844 -1.676

Bond lengths, start to saddle to product (Å; atoms in order): C1–H11 1.09, 1.42, 2.98; C2–C3 1.53, 2.08, 3.84; C6–H11 3.10, 1.32, 1.09


C=C=C=C(OC)C(C)C(C)=N → C=CC#CC(C)C(C)=N.C=O (loss of formaldehyde)

Start (Å)
C -0.745 1.796 3.577
C -0.529 1.035 2.519
C -0.314 0.295 1.515
C -0.120 -0.424 0.415
O 0.468 -1.646 0.409
C 0.891 -2.124 1.681
C -0.511 0.049 -0.956
C -1.305 -1.014 -1.723
C 0.705 0.478 -1.781
C 0.554 1.780 -2.509
N 1.776 -0.197 -1.907
H -0.441 1.473 4.562
H -1.228 2.757 3.478
H 1.335 -3.097 1.503
H 0.038 -2.211 2.353
H 1.623 -1.445 2.118
H -1.141 0.926 -0.808
H -0.701 -1.905 -1.871
H -2.206 -1.290 -1.176
H -1.596 -0.629 -2.699
H 1.421 1.960 -3.137
H 0.444 2.596 -1.792
H -0.349 1.768 -3.122
H 1.725 -1.050 -1.351

Saddle point (Å), 50.4 kcal/mol above the start
C -0.530 0.747 3.918
C -0.395 0.345 2.657
C -0.717 0.666 1.373
C -0.459 0.092 0.265
O 0.436 -1.385 0.506
C 0.832 -1.700 1.698
C -0.624 0.203 -1.198
C -1.216 -1.060 -1.830
C 0.686 0.595 -1.893
C 0.638 1.866 -2.682
N 1.757 -0.090 -1.855
H -0.102 0.180 4.730
H -1.070 1.653 4.147
H 0.352 -2.557 2.171
H 0.277 -0.728 2.525
H 1.878 -1.514 1.949
H -1.330 1.023 -1.340
H -0.537 -1.900 -1.716
H -2.163 -1.313 -1.357
H -1.388 -0.892 -2.891
H 1.590 2.033 -3.178
H 0.415 2.706 -2.023
H -0.160 1.823 -3.426
H 1.627 -0.908 -1.261

Product (Å), 4.1 kcal/mol from the start
C -0.682 0.745 3.941
C -0.227 -0.079 2.989
C -0.386 0.159 1.593
C -0.521 0.347 0.405
O 1.035 -2.733 -0.202
C 1.336 -2.700 0.964
C -0.714 0.598 -1.023
C -1.415 -0.585 -1.707
C 0.605 0.890 -1.741
C 0.553 2.000 -2.745
N 1.678 0.229 -1.573
H -0.540 0.512 4.985
H -1.200 1.659 3.688
H 1.082 -3.522 1.650
H 0.290 -0.987 3.278
H 1.878 -1.844 1.394
H -1.350 1.481 -1.118
H -0.807 -1.483 -1.613
H -2.385 -0.769 -1.248
H -1.564 -0.369 -2.764
H 1.498 2.070 -3.274
H 0.341 2.948 -2.247
H -0.253 1.826 -3.460
H 1.541 -0.509 -0.881

Changing bonds at start, saddle and product (Å; atoms numbered as listed): C4–O5 1.36, 1.74, 3.50; C6–H15 1.09, 1.39, 3.06; C2–H15 3.30, 1.27, 1.08